Dissociation: 10 computed examples (gas phase, electronic energies; products in contact; machine-learned potential)

(barrier, reaction energy; kJ/mol)
CSN=C=C(O)CN1CC1 | C[S-].N#CC(=[OH+])CN1CC1 | 114 ± 9 | 93 ± 9
C#CCC(=N)[O-] | N=C=O.[CH-]=C=C | 177 ± 2 | 175 ± 2
C/C=N/OON=O | C/C=N/[O-].O=[N+]=O | 33 ± 2 | -30 ± 9
CN1N[C@@H](O)OP(C)[C@@]1(N)Br | CN1NC(O)[O+]=P(C)=C1N.[Br-] | 29 ± 3 | -24 ± 3
CPCC(C)(N)Br | CPCC(C)=[NH2+].[Br-] | 79 ± 2 | 12 ± 2
C=N/C(=C/NC)C(Cl)CC | C=NC(=C\CC)/C=[NH+]/C.[Cl-] | 57 ± 3 | 23 ± 3
C=C([O-])OC(F)(F)F | C=C=O.[O-]C(F)(F)F | 2 ± 2 | -23 ± 2
CNC1(S)NCCN1 | CNC1=[NH+]CCN1.[SH-] | 38 ± 2 | -16 ± 2
C=CCC(C)(Br)NC | C=CC/C(C)=[NH+]\C.[Br-] | 71 ± 3 | 16 ± 3
COC(N)SC#CCO | COC=[NH2+].OCC#C[S-] | 84 ± 3 | 50 ± 3